Reactions found by calculation (electronic energies, gas phase; products apart; closed-shell steps only)

reactant: CCC(C[CH:2]=[CH2:1])(NC)[SH:3]
product: CCC1(NC)C[CH2:2][CH2:1][S:3]1
bonds: broken S3-H4; formed C1-S3, C2-H4
reaction energy: -18.1 ± 0.6 kcal/mol
barrier: 63.2 ± 2.1 kcal/mol

reactant: C=CC[C:1](NC)([SH:2])[CH2:3]C
product: C=CC[C:1](NC)=[S:2].C[CH3:3]
bonds: broken C1-C3, S2-H4; formed C3-H4
reaction energy: -0.6 ± 0.6 kcal/mol
barrier: 81.6 ± 2.1 kcal/mol

reactant: CNC(S)(C[CH:2]=[CH2:1])C[CH3:3]
product: CN[C@]1(S)C[C@H:2]([CH3:1])[CH2:3]C1
bonds: broken C3-H4; formed C1-H4, C2-C3
reaction energy: -18.2 ± 0.6 kcal/mol
barrier: 93.3 ± 0.7 kcal/mol